Hydrogen shift, calculated (gas phase, no zero-point energy; closed-shell steps only)

reaction energy, barrier in eV
C[SiH]1CC(=O)CCN1 | C[SiH]1CC([O-])=CC[NH2+]1 | 1.95 ± 0.02 | 2.63 ± 0.02
CC(N)Cn1cc(F)c(=O)[nH]1 | C[C@@H](N)C[N+]1=C[C@H](F)C([O-])=N1 | 0.68 ± 0.03 | 2.79 ± 0.04
CC[C@@H]1OCN(C)N[C@H]1C | CCC1OC[NH+](C)N[C-]1C | 3.18 ± 0.03 | 3.29 ± 0.03
C[C@@H]1CN(C)[C@@H](C)CS1 | CC1C[NH+](C)C(C)[CH-]S1 | 2.88 ± 0.03 | 3.35 ± 0.03
CCCOC[BH2-][O+]1CPC1=C=O | CCCOC[BH2-][O+]1[CH-]PC1C#[O+] | 1.95 ± 0.09 | 3.38 ± 0.04
CCOC1CCN(O)C1=O | CCOC1=C([O-])[NH+](O)CC1 | 1.46 ± 0.03 | 3.46 ± 0.03
C=C1OC[C@@H]([C@@H](C)F)C(=C)S1 | C=C1OCC(C(C)F)=C([CH2-])[SH+]1 | 3.22 ± 0.03 | 3.51 ± 0.03
Nc1ccc(CCC=O)cc1 | N=C1C=CC(CCC=O)=CC1 | 1.17 ± 0.03 | 3.52 ± 0.03
N=C1COC(Cl)CN1 | N=C1CO[C-](Cl)C[NH2+]1 | 3.38 ± 0.02 | 3.53 ± 0.02
CC(C=O)c1ccc(N)cc1 | CC(C=O)C1=CCC(=N)C=C1 | 1.21 ± 0.03 | 3.54 ± 0.03
COc1ccc(C(C)C=O)cc1 | COC1=CC/C(=C(/C)C=O)C=C1 | 1.09 ± 0.02 | 3.79 ± 0.02
O=C[C@@H](C[C@H]1CO1)c1ccc(Cl)cc1 | O=C/C(CC1CO1)=C1/C=CC(Cl)=CC1 | 1.16 ± 0.04 | 3.86 ± 0.05